Easiest reactions found, calculated (gas phase, electronic energies; reactants and products apart; closed-shell steps only)

From C=C1CCC(=O)C1(C)N
1. C[C@]12CCC(=O)[C@@]1(C)N2; reaction energy 3 ± 1 kcal/mol; barrier 72 ± 1 kcal/mol
2. C=C1CC=C(O)C1(C)N; reaction energy 10 ± 1 kcal/mol; barrier 78 ± 1 kcal/mol
3. C/C(N)=C(/C)CC=C=O; reaction energy 18 ± 1 kcal/mol; barrier 81 ± 2 kcal/mol

* * *

From CCC#CNO.CP(C)N
1. C.CCC#CNOP(C)N; reaction energy -18 ± 1 kcal/mol; barrier 60 ± 1 kcal/mol